Isomers by computed energy, kJ/mol (gas phase, no zero-point energy; best shapes found; from a machine-learned potential, ±3 kJ/mol)

isomer,energy
CC1C[SiH2]SC(Br)(Br)C1,0
CC1(C)C[SiH2]SC1(Br)Br,2
CC1(C)C[SiH2][S+](Br)[C-]1Br,98